Isomers by computed energy, kcal/mol (gas phase, electronic energies; best shapes found; from a machine-learned potential)

NC(=O)C(=S)C(N)=O < N=C(N)C(=S)C(=O)O < NC1(N)OC(=O)C1=S
0, 14 ± 1, 26 ± 1

N=C1C=CC(OC(F)(F)F)O1 < C=CC(N=C=O)OC(F)(F)F < O=C=NC/C=C\OC(F)(F)F < C=CC(OC#N)OC(F)(F)F
0, 2 ± 1, 3 ± 1, 27 ± 1

CS(=O)/C=C/CN=C=O < C=CC(OC#N)S(C)=O < C=CC1OC(=N)O[S+]1[CH2-] < C=C[C-](OC#N)[S+](C)O < C=CC(OC#N)[S+]([CH2-])O
0, 30 ± 1, 32 ± 1, 53 ± 1, 57 ± 1

C/C=C/CN=C=O < C[C@H]1C[C@@H]1N=C=O < C=CC(C)OC#N
0, 7 ± 1, 23 ± 1

CSC1(SC#N)CC=COC1 < C=CC1=C([NH-])S/C(=[S+]\C)CO1 < CSC12CC=C(OC1)C(=N)S2
0, 49 ± 2, 57 ± 1

C/C(=C/Cl)SC(N)=O < CC1=COC(N)(Cl)S1 < C/C(=C/O)SC(=N)Cl
0, 14 ± 1, 19 ± 1

C/C([NH+]=N)=C(\[O-])S < C=C1NNC1(O)S < CC1=[NH+]NC1(O)[S-]
0, 20 ± 1, 28 ± 1

C=C=C/C(Br)=C(/CC)C(N)N < C=C1[CH-]C(Br)=C(CC)C(N)[NH2+]1 < C/C=C(/C(N)N)C1(Br)C=C1C
0, 9 ± 1, 11 ± 1

O=C=NC/C=C/c1cccs1 < C=C/C=C1\SC=CC1N=C=O ≈ C=C/C=C1/SC=CC1N=C=O < C=CC(OC#N)c1cccs1 < C=C[C@H]1OC2=N[C@H]3C=C[C@]21S3
0, 18 ± 1, 18 ± 1, 29 ± 1, 74 ± 1

CC(Cl)CC=O < CC(Cl)/C=C/O < C=C(Cl)CCO < O[C@@H]1C[C@H](Cl)C1
0, 8 ± 1, 12 ± 1, 14 ± 1